Computed reactant, transition state and product (electronic energies, gas phase; machine-learned potential, ±3 kJ/mol)

FC(F)CO[SiH2]c1ccco1 → FCCO[SiH](F)c1ccco1

Start (Å)
C 1.9 -1.6 0.8
O 0.7 -1.1 0.2
Si 0.4 0.3 -0.6
C 2.7 -2.2 -0.3
F 3.1 -1.3 -1.2
F 3.9 -2.7 0.2
C -1.2 0.9 -0.2
C -1.6 2.0 0.5
C -3.1 2.1 0.5
C -3.4 1.0 -0.3
O -2.4 0.3 -0.7
H 2.5 -0.7 1.2
H 1.7 -2.3 1.5
H 1.4 1.3 -0.1
H 0.6 0.1 -2.0
H 2.2 -3.0 -0.8
H -1.0 2.7 1.0
H -3.7 2.8 0.9
H -4.4 0.6 -0.5

Saddle point (Å), 304 kJ/mol above the start
C 1.5 -1.9 1.1
O 1.2 -0.6 1.5
Si 0.9 0.3 0.1
C 2.1 -2.0 -0.3
F 2.3 -0.1 -0.8
F 3.4 -2.1 -0.3
C -0.8 0.9 -0.2
C -1.3 2.2 -0.0
C -2.7 2.1 -0.3
C -3.0 0.8 -0.7
O -1.8 0.1 -0.6
H 2.2 -2.4 1.8
H 0.6 -2.5 1.0
H 1.5 1.6 0.5
H 0.5 -1.0 -0.7
H 1.7 -2.5 -1.1
H -0.8 3.1 0.3
H -3.5 2.9 -0.3
H -3.8 0.3 -1.0

Product (Å), -205 kJ/mol from the start
C 1.0 -1.7 1.0
O 1.7 -0.4 1.1
Si 1.4 0.9 0.2
C 1.4 -2.4 -0.3
F 2.1 0.8 -1.2
F 2.7 -2.8 -0.2
C -0.4 1.2 -0.1
C -1.3 2.2 0.3
C -2.5 1.9 -0.3
C -2.4 0.7 -0.9
O -1.1 0.2 -0.8
H 1.3 -2.2 1.8
H -0.1 -1.5 1.0
H 1.9 2.1 1.0
H 1.3 -1.8 -1.2
H 0.8 -3.3 -0.4
H -1.0 3.1 0.8
H -3.4 2.4 -0.2
H -3.1 0.0 -1.5

Changing bonds at start, saddle and product (Å; atoms numbered as listed): Si3-H15 1.47, 1.60, 3.08; C4-F5 1.36, 2.02, 3.45; Si3-F5 3.14, 1.72, 1.59; C4-H15 3.58, 1.99, 1.09